Computed reactions, easiest found (gas phase, no zero-point energy; closed-shell steps only; machine-learned potential, ±0.6 kcal/mol)

reaction, reaction energy, barrier (kcal/mol)
FC(F)c1ccc(-c2ccccc2)[nH]1 >> FC(F)C1C=CC(c2ccccc2)=N1  14  51
C=C(N)C1=COC(C)C1 >> CC(=N)C1=COC(C)C1  -5  63
C=C(N)C1=COC(C)C1 >> C=C(N)/C(C=O)=C/CC  6  65